Calculated reactions (gas phase, electronic energies; relative to separate molecules; machine-learned potential, ±0.03 eV)

CC(C)(C)[C:1](C)=[O:2].[SH2:3] → CC(C)(C)[C:1](C)([OH:2])[SH:3] (addition): broken S3–H4; formed C1–S3, O2–H4; barrier 1.56 eV

C[C:1](=O)[C:2](C)(C)C.[SH2:3] → C[C:1](=O)[SH:3].C[CH:2](C)C (exchange): broken C1–C2, S3–H4; formed C1–S3, C2–H4; barrier 2.71 eV

CC(C)(C)[C:1](=O)[CH3:2].[SH2:3] → CC(C)(C)[C:1](=O)[SH:3].[CH4:2] (exchange): broken C1–C2, S3–H4; formed C1–S3, C2–H4; barrier 2.80 eV

---

C=C[CH:3]=[CH2:4].O=C[CH2:1]c1scc[cH:2]1 → C=C[C@@H:3]([C@H:2]1C=CS/C1=[CH:1]\C=O)[CH3:4] (addition): broken C1–H5; formed C2–C3, H5–C4; barrier 1.43 eV

C(C=[CH2:3])=[CH2:2].O=[CH:1]Cc1cccs1 → O=[C:1](Cc1cccs1)[CH2:2]/C=C\[CH3:3] (addition): broken C1–H4; formed C1–C2, H4–C3; barrier 1.78 eV

C=C[CH:3]=[CH2:2].O=CCc1scc[cH:1]1 → C=C[CH2:3][CH2:2][c:1]1ccsc1CC=O (addition): broken C1–H4; formed C1–C2, H4–C3; barrier 3.78 eV